Substituent effects on [R]CC(=O)F with methoxymethyl cation (substitution at carbon), calculated (gas phase, no zero-point energy; relative to the pair in contact; products in contact; lowest routes found; from a machine-learned potential, ±0.6 kcal/mol)

R = silyl: C=[O+]C.O=C(F)C[SiH3] → C/[O+]=C(\F)C[SiH3].C=O

| R | barrier (kcal/mol) | reaction energy (kcal/mol) |
|---|---|---|
| trifluoromethoxy | 50.2 | 5.4 |
| hydroxy | 50.3 | 6.1 |
| methyl | 52.3 | 10.0 |
| silyl | 52.3 | 8.2 |
| mercapto | 52.7 | 5.0 |
| aminomethyl | 53.0 | 8.3 |
| acetyl | 53.1 | 12.3 |
| propynyl | 54.9 | 5.2 |